Isomers, calculated energies in kcal/mol (gas phase, electronic energies; best shapes found; from a machine-learned potential, ±0.6 kcal/mol)

CC1(C)CNC(=S)C1=N < C[C@@]12CNC(=S)[C@]1(N)C2 < CC1=CC(N)=C(S)NC1 < C=C1CNC(S)=C(N)C1 < C[C@@]12CN=C(S)[C@]1(N)C2 < C[C@]1(C=N)C[C@@]1(N)C=S < C[C@@]12CN[C@@]3(S)N[C@@]13C2
0.0, 10.8, 19.2, 23.1, 23.7, 40.0, 73.8